Computed reactant, transition state and product (gas phase, electronic energies; ±0.7 kcal/mol)

CC(=C=NS)C(Cl)=C(C)C → CC1=C(Cl)C(C)(C)/C1=N\S (ring closure (ring of 4))

Start (Å)
C -1.109 2.492 0.056
C -0.875 1.005 0.121
C -1.212 0.310 1.188
N -1.631 -0.356 2.130
S -0.600 -0.710 3.462
C -0.297 0.282 -1.026
Cl -1.042 0.724 -2.548
C 0.674 -0.642 -0.985
C 1.144 -1.409 -2.182
C 1.371 -0.992 0.300
H -1.478 2.862 1.009
H -1.840 2.727 -0.716
H -0.184 3.013 -0.189
H -1.528 -1.411 4.116
H 0.509 -1.261 -3.049
H 1.172 -2.474 -1.944
H 2.162 -1.113 -2.442
H 2.422 -1.204 0.099
H 1.312 -0.192 1.034
H 0.939 -1.889 0.747

Saddle point (Å), 28.2 kcal/mol above the start
C -1.268 2.612 0.156
C -0.777 1.215 -0.019
C -0.823 0.138 0.839
N -1.442 -0.526 1.687
S -0.634 -1.778 2.531
C -0.125 0.597 -1.084
Cl -0.445 0.991 -2.743
C 0.605 -0.541 -0.677
C 0.628 -1.770 -1.541
C 1.806 -0.413 0.234
H -1.931 2.683 1.015
H -1.818 2.912 -0.735
H -0.445 3.315 0.289
H -1.739 -2.222 3.136
H -0.259 -1.850 -2.164
H 0.695 -2.656 -0.909
H 1.509 -1.767 -2.190
H 2.717 -0.455 -0.371
H 1.800 0.521 0.789
H 1.855 -1.241 0.941

Product (Å), -11.1 kcal/mol from the start
C -1.786 2.303 -0.086
C -0.824 1.189 -0.231
C -0.442 0.059 0.626
N -0.850 -0.283 1.784
S -0.140 -1.688 2.447
C 0.053 0.774 -1.169
Cl 0.486 1.374 -2.702
C 0.569 -0.454 -0.429
C 0.208 -1.782 -1.071
C 2.029 -0.385 -0.012
H -2.787 1.917 0.102
H -1.804 2.912 -0.987
H -1.516 2.935 0.760
H -0.842 -1.640 3.581
H -0.849 -1.814 -1.335
H 0.418 -2.606 -0.390
H 0.796 -1.930 -1.977
H 2.672 -0.497 -0.885
H 2.254 0.567 0.465
H 2.263 -1.185 0.689

Bond lengths, start to saddle to product (Å; atoms in order): C3–C8 3.03, 2.19, 1.55